Isomers by computed energy, kcal/mol (electronic energies, gas phase; best shapes found; ±0.7 kcal/mol)

isomer,energy
C=NC1(C#N)CCC1(C)C,0.0
CC1(C)CCN=C2CN=C21,7.2
C=NC1=C=NCCC1(C)C,36.4
C/N=C1\C2=NC2CC1(C)C,38.6
C=C(C)CCN=C=C=NC,47.9

---

isomer,energy
CCC1=NOC(C)CCC1,0.0
CC[C@@]1(N=O)CCC[C@H]1C,9.0
C=CCCC/C(CC)=N/O,10.2
C=CCC(C)/C(CC)=N\O,10.3